Computed reactions and their energies (gas phase, no zero-point energy; relative to the pair in contact; products in contact; closed-shell steps only; machine-learned potential, ±0.05 eV)

reactant: COC(=O)OCc1ccc([N+](=O)[O-])cc1.[Cl-]
product: C=O.O=[N+]([O-])c1ccc(CO[C]O)cc1.[Cl-]
reaction energy: 2.16 eV